Calculated reactions, lowest barriers found (gas phase, no zero-point energy; reactants and products apart; closed-shell steps only; from a machine-learned potential)

**C=CC#CN(C)[SiH3]**

| product | barrier (kJ/mol) | reaction energy (kJ/mol) |
|---|---|---|
| C=CC([SiH3])=C=NC | 187 ± 2 | -28 ± 2 |
| CC=C=C1[SiH2]N1C | 241 ± 2 | 58 ± 2 |
| C=[N+]([SiH3])[C-]=C=CC | 300 ± 3 | 159 ± 2 |

---

**CC(O)(C=O)C/N=C/[SiH3]**

| product | barrier (kJ/mol) | reaction energy (kJ/mol) |
|---|---|---|
| C[C@]1(C=O)CN[C@H]([SiH3])O1 | 180 ± 3 | -11 ± 3 |
| C=NC([SiH3])O/C=C(\C)O | 201 ± 3 | 92 ± 3 |
| C=NC[SiH3].CC(=O)C=O | 215 ± 3 | 76 ± 3 |
| C[C@]1(C/N=C/[SiH3])O[C@H]1O | 237 ± 3 | 59 ± 3 |
| C/C(O)=C/N=C/[SiH3].C=O | 286 ± 3 | 87 ± 3 |
| C=C(C=O)C/N=C/[SiH3].O | 307 ± 3 | 68 ± 3 |

---

**OC[C@]1(S)OC[C@@]12CO2**

| product | barrier (kJ/mol) | reaction energy (kJ/mol) |
|---|---|---|
| OCC(=S)C1(CO)CO1 | 139 ± 3 | -51 ± 3 |
| C=O.OC/C(S)=C1/CO1 | 236 ± 9 | 92 ± 3 |
| C=C1CO1.O=C(S)CO | 267 ± 9 | 23 ± 3 |
| OCC1=COC1(S)CO | 285 ± 3 | -34 ± 3 |
| OCC(=S)OCC1CO1 | 313 ± 3 | -61 ± 3 |

---

**O=C1[C@H]2C=C(CO)S[C@@]12F**

| product | barrier (kJ/mol) | reaction energy (kJ/mol) |
|---|---|---|
| [O-]c1ccc(CO)[s+]c1F | 23 ± 3 | -89 ± 3 |
| OCc1ccc(F)s1.[C-]#[O+] | 62 ± 3 | -166 ± 3 |
| O=c1sc(CO)ccc1F | 83 ± 3 | -194 ± 3 |
| F.O=C1C2=C1SC(CO)=C2 | 259 ± 3 | 27 ± 3 |

---

**C=C=C=CON.C=CCNNC**

| product | barrier (kJ/mol) | reaction energy (kJ/mol) |
|---|---|---|
| CNNC[C@H]1CC#C[C@@H](ON)C1 | 130 ± 4 | -39 ± 4 |

---

**COC(=O)OCN.[CH2-][S+](C)C**

| product | barrier (kJ/mol) | reaction energy (kJ/mol) |
|---|---|---|
| [CH2-][S+](C)OC(C)(OC)OCN | 270 ± 3 | 31 ± 3 |